Calculated start, saddle point and product (gas phase, electronic energies; machine-learned potential, ±0.6 kcal/mol)

CC/C(=N\C)OCCN → C=CN.CCC(=O)NC

Reactant (Å):
C -1.872 -2.082 -0.834
C -1.141 -0.819 -1.298
C -0.060 -0.423 -0.333
N 1.189 -0.611 -0.410
C 1.720 -1.325 -1.558
O -0.610 0.189 0.745
C 0.281 0.574 1.801
C 0.883 1.932 1.531
N -0.181 2.934 1.479
H -2.358 -1.908 0.125
H -2.635 -2.363 -1.556
H -1.183 -2.920 -0.721
H -1.851 0.007 -1.356
H -0.714 -0.966 -2.288
H 1.838 -0.654 -2.415
H 2.708 -1.704 -1.301
H 1.104 -2.176 -1.862
H -0.348 0.619 2.687
H 1.055 -0.182 1.915
H 1.547 2.175 2.362
H 1.489 1.875 0.624
H -0.841 2.680 0.754
H 0.194 3.838 1.225

Transition state (Å), 49.8 kcal/mol above it:
C -2.128 -2.233 -0.546
C -1.045 -1.404 -1.215
C -0.657 -0.171 -0.426
N 0.219 0.708 -0.864
C 0.940 0.446 -2.097
O -1.155 -0.008 0.741
C 0.099 0.376 2.064
C 1.279 0.940 1.535
N 1.464 2.359 1.763
H -3.029 -1.643 -0.391
H -2.379 -3.094 -1.164
H -1.801 -2.589 0.428
H -1.365 -1.087 -2.210
H -0.142 -2.002 -1.372
H 0.253 0.243 -2.919
H 1.519 1.329 -2.356
H 1.626 -0.402 -2.015
H -0.591 1.028 2.577
H 0.102 -0.654 2.386
H 2.158 0.296 1.561
H 0.894 0.913 0.256
H 1.935 2.799 0.987
H 2.016 2.537 2.590

Product (Å), at -6.4 kcal/mol:
C -2.830 -2.454 -1.103
C -1.622 -1.576 -1.372
C -1.104 -0.920 -0.108
N -0.025 -0.108 -0.258
C 0.716 0.101 -1.482
O -1.624 -1.099 0.981
C 1.214 1.359 2.589
C 2.281 1.544 1.807
N 2.402 2.510 0.809
H -3.640 -1.870 -0.674
H -3.180 -2.916 -2.023
H -2.585 -3.236 -0.388
H -1.861 -0.796 -2.097
H -0.810 -2.157 -1.818
H 0.078 0.487 -2.277
H 1.488 0.837 -1.280
H 1.194 -0.813 -1.840
H 0.356 2.017 2.551
H 1.183 0.529 3.275
H 3.122 0.865 1.863
H 0.347 0.270 0.599
H 3.344 2.825 0.652
H 1.770 3.289 0.908

Bond lengths, start to saddle to product (Å; atoms in order): O6–C7 1.44, 1.86, 4.08; C8–H21 1.09, 1.34, 2.61; N4–H21 2.71, 1.32, 1.01


C=C1C2=CCOC1S2 → C=CC(=S)C(=C)C=O

Reactant (Å):
C -1.959 0.906 0.047
C -0.904 0.120 0.222
C 0.057 -0.174 1.308
C 1.349 0.177 1.073
C 1.516 0.569 -0.360
O 0.940 -0.582 -1.099
C -0.293 -0.983 -0.600
S -0.218 -1.977 1.077
H -2.544 0.850 -0.859
H -2.266 1.598 0.817
H 2.142 -0.380 1.555
H 0.969 1.464 -0.643
H 2.546 0.623 -0.693
H -0.848 -1.512 -1.367

Transition state (Å), 2.9 kcal/mol above it:
C -2.007 0.837 0.118
C -0.924 0.068 0.154
C 0.076 -0.326 1.172
C 1.361 0.056 0.951
C 1.491 0.541 -0.442
O 0.828 -0.556 -1.285
C -0.374 -0.870 -0.851
S -0.349 -2.040 1.249
H -2.649 0.853 -0.752
H -2.280 1.440 0.970
H 2.164 -0.525 1.380
H 0.941 1.447 -0.675
H 2.500 0.572 -0.830
H -0.927 -1.531 -1.504

Product (Å), at -55.4 kcal/mol:
C -2.003 0.303 0.109
C -0.834 -0.283 -0.177
C 0.137 -0.699 0.867
C 1.448 -0.066 0.896
C 1.777 1.003 0.159
O 0.463 -1.124 -1.997
C -0.536 -0.574 -1.601
S -0.276 -1.839 1.961
H -2.684 0.571 -0.689
H -2.298 0.520 1.124
H 2.153 -0.494 1.596
H 1.081 1.454 -0.535
H 2.756 1.452 0.242
H -1.333 -0.255 -2.296

Changing bonds at start, saddle and product (Å; atoms numbered as listed): C5–O6 1.48, 1.53, 3.30; C7–S8 1.95, 2.40, 3.79


Cc1nc(C)c(=O)oc1S → CC(=C=O)/N=C(/C)C(O)=S

Reactant (Å):
C 1.061 2.095 -0.973
C 0.283 0.900 -0.531
N 0.854 0.135 0.473
C 0.242 -0.914 0.908
C 0.829 -1.758 1.987
C -1.064 -1.345 0.375
O -1.682 -2.307 0.735
O -1.586 -0.549 -0.619
C -0.910 0.548 -1.052
S -1.745 1.422 -2.321
H 1.223 2.766 -0.130
H 0.552 2.646 -1.760
H 2.038 1.786 -1.344
H 0.964 -2.780 1.635
H 1.782 -1.339 2.291
H 0.152 -1.806 2.839
H -2.782 0.579 -2.342

Transition state (Å), 48.0 kcal/mol above it:
C 1.213 2.154 -0.917
C 0.338 0.994 -0.571
N 0.778 0.144 0.414
C 0.131 -0.903 0.825
C 0.683 -1.778 1.904
C -1.163 -1.312 0.281
O -1.875 -2.225 0.540
O -1.567 -0.380 -0.745
C -0.847 0.780 -1.197
S -1.868 1.402 -2.388
H 1.370 2.782 -0.042
H 0.761 2.752 -1.704
H 2.187 1.803 -1.256
H 0.813 -2.798 1.544
H 1.639 -1.377 2.224
H -0.001 -1.822 2.751
H -2.386 -0.137 -1.493

Product (Å), at 32.8 kcal/mol:
C 1.134 2.070 -0.903
C 0.194 0.930 -0.614
N 0.572 0.105 0.307
C 0.052 -1.025 0.868
C 0.883 -1.685 1.960
C -1.096 -1.687 0.632
O -1.995 -2.416 0.618
O -1.784 -0.226 -1.009
C -1.054 0.839 -1.381
S -1.574 1.852 -2.554
H 1.288 2.653 0.004
H 0.751 2.719 -1.681
H 2.102 1.675 -1.210
H 1.182 -2.698 1.694
H 1.777 -1.077 2.073
H 0.361 -1.718 2.914
H -2.588 -0.232 -1.547

Changing bonds at start, saddle and product (Å; atoms numbered as listed): C6–O8 1.38, 1.44, 2.30; S10–H17 1.34, 1.85, 2.53; O8–H17 2.38, 1.14, 0.97